Loss of fluoromethane: 5 computed examples (gas phase, electronic energies; products apart; closed-shell steps only; machine-learned potential)

barrier, reaction energy in kJ/mol
- CO[C@@](F)(SC)[C@@H](C)O → CF.CSC(=O)C(C)O: 304 ± 3, -3 ± 3
- CC1C=CCN1F → C1=CCN=C1.CF: 327 ± 2, -109 ± 2
- CSC(F)(Cl)C(N)N → CF.NC(N)C(=S)Cl: 371 ± 2, 98 ± 2
- CCOC(Cl)CCCF → C=CC(Cl)OCC.CF: 415 ± 9, 122 ± 3
- CC(C)(C)C#CCF → C=C=C=C(C)C.CF: 456 ± 2, 127 ± 3